Calculated relative energies of isomers, kJ/mol (gas phase, no zero-point energy; best shapes found; machine-learned potential)

| isomer | energy |
|---|---|
| C=C(C#N)C(C)SC#N | 0 |
| C[C@@H]1C[C@]1(C#N)SC#N | 42 ± 3 |
| C=CCC(=C=N)SC#N | 122 ± 3 |
| C[C@@H]1C[C@]1(C#N)C1=NS1 | 164 ± 3 |
| CC1CC1=C=NN=C=S | 283 ± 3 |

| isomer | energy |
|---|---|
| COCSC(=N)CC(=O)F | 0 |
| COCS/C(F)=C\C(N)=O | 24 ± 3 |
| COCSC(N)(F)C=C=O | 85 ± 3 |

| isomer | energy |
|---|---|
| C=C(CN)O[SiH2]N | 0 |
| NCC(=O)C[SiH2]N | 53 ± 2 |
| NC/C(O)=C/[SiH2]N | 82 ± 2 |
| N/C=C(/O)C[SiH2]N | 104 ± 2 |

| isomer | energy |
|---|---|
| N#C/C=C\Cl | 0 |
| [C-]#[N+]/C=C\Cl | 96 ± 1 |
| N=C=C=CCl | 157 ± 1 |

| isomer | energy |
|---|---|
| CNP1ONC=C1C | 0 |
| CN/P=C(C)\C=[NH+]/[O-] | 104 ± 2 |
| CN/P=C(C)/C=[NH+]/[O-] | 132 ± 2 |
| CNP1[OH+][N-]C=C1C | 156 ± 2 |
| C[NH+]=P1=C(C)C[N-]O1 | 217 ± 9 |

| isomer | energy |
|---|---|
| C=C=NCCC(N)=O | 0 |
| C=C1NCNC(=C)O1 | 71 ± 2 |
| C=C(N)OC1=NCC1 | 93 ± 2 |
| C=N[C]CCC(N)=O | 93 ± 2 |
| C=NC(=C)OC(=C)N | 107 ± 2 |

| isomer | energy |
|---|---|
| CC(N)(N)C(=O)CCl | 0 |
| CC(N)(N)C(Cl)C=O | 4 ± 2 |
| CC(N)(N)C1(Cl)CO1 | 82 ± 2 |
| C[C@@]1(N)N[C@]1(Cl)CO | 84 ± 2 |

| isomer | energy |
|---|---|
| C#C/C=C\C#N | 0 |
| C1=CC=C=NC=1 | 150 ± 9 |
| C#CC=C=C=N | 166 ± 2 |

| isomer | energy |
|---|---|
| CC1CO/C(=C/C(=O)Cl)C=N1 | 0 |
| C[C@@H]1COC([C@H](Cl)C=O)=C=N1 | 248 ± 3 |
| C[C@@H]1COC([C@H]2O[C@@H]2Cl)=C=N1 | 323 ± 3 |

| isomer | energy |
|---|---|
| FCc1ccc[nH]1 | 0 |
| FCC1C=CC=N1 | 64 ± 2 |
| FCC1=CCC=N1 | 66 ± 2 |
| F/C=C1\CCC=N1 | 70 ± 2 |
| F/C=C1/N[C@@H]2C[C@H]12 | 252 ± 2 |
| FCC1=N[C@@H]2C[C@H]12 | 257 ± 2 |
| FC[C@]12C[C@H]1C=N2 | 259 ± 2 |
| FCC1=CC2CN12 | 293 ± 2 |